Addition, calculated barrier (electronic energies, gas phase; relative to separate molecules; from a machine-learned potential, ±3 kJ/mol)

(barrier; kJ/mol)
O=C1C=NC(Cl)N=N1.S=CC1C=N1 | O=c1cnc(Cl)nn1[C@@H]1N[C@@H]1C=S | 69
COC(Cl)C#N.S=C1CNC1=S | COC(Cl)C(=N)SC1=NCC1=S | 81
FC1=C(Br)C1.NCC(=O)C=S | N/C=C(/C=S)O[C@@]1(F)C[C@@H]1Br | 96
CC/C=N/CN.N=NCCO | CCC(/N=C\N)NNCCO | 121
CC1C(F)=C1Cl.OC1(CBr)CO1 | C[C@@H]1[C@H](Cl)[C@@]1(F)O[C@]1(CBr)CO1 | 175
C[C@@H](S)[C@H](N)Br.S=C1BOC1 | C[C@@H](S)[C@@H](Br)NS[C@H]1BOC1 | 181